Computed reactions, easiest found (electronic energies, gas phase; products apart; closed-shell steps only; from a machine-learned potential)

reaction, barrier, reaction energy (kcal/mol)
C=C[Si@](C)(CC)[C@@H](Cl)OC=N>>C#N.C=C[Si@](C)(CC)[C@H](O)Cl  65.1 ± 0.8  11.2 ± 0.8
C=C[Si@](C)(CC)[C@@H](Cl)OC=N>>CC[Si@]12N[C@H](C[C@H]1C)O[C@@H]2Cl  77.0 ± 0.8  -20.8 ± 0.8
C=C[Si@](C)(CC)[C@@H](Cl)OC=N>>CC[Si@]1(C)[C@@H](Cl)OC(=N)[C@H]1C  79.8 ± 2.1  -19.2 ± 0.8
C=C[Si@](C)(CC)[C@@H](Cl)OC=N>>C=C=[Si](C)CC.N=COCCl  103.9 ± 0.8  60.2 ± 0.8
C#CS[C@](C)(F)[C@H]1C[C@H]1CO>>C=C(F)[C@H]1C[C@H]1CO.C=C=S  43.3 ± 0.8  9.2 ± 0.8
C#CS[C@](C)(F)[C@H]1C[C@H]1CO>>C/C(F)=C1/CC1CO.C=C=S  49.2 ± 0.8  17.3 ± 0.8
C#CS[C@](C)(F)[C@H]1C[C@H]1CO>>C#CS[C@](C)(F)CC[C@H]1CO1  76.0 ± 0.8  3.5 ± 0.8
C=COCC(=C)CC(=O)O>>C=C(CCC=O)CC(=O)O  35.9 ± 0.4  -18.1 ± 0.4
C=COCC(=C)CC(=O)O>>C=COCC(=C)C.O=C=O  44.3 ± 0.4  -7.2 ± 0.4
C=COCC(=C)CC(=O)O>>C=C1C=C(O)OC(C)OC1  47.7 ± 0.5  4.5 ± 0.4
C=COCC(=C)CC(=O)O>>C=C([CH-]/[O+]=C\C)CC(=O)O  55.2 ± 0.4  35.6 ± 0.5
C=COCC(=C)CC(=O)O>>C=CO/C=C1/COC(O)C1  89.6 ± 2.0  17.2 ± 0.4
C=C(CO)CO/C=C/C=O>>C=C(CO)CC(C=O)C=O  36.9 ± 0.4  -10.9 ± 0.4
C=C(CO)CO/C=C/C=O>>C=C([CH-][OH+]/C=C/C=O)CO  93.9 ± 0.4  87.8 ± 0.4
C=C(CO)CO/C=C/C=O>>C=COCC(=C)CO.[C-]#[O+]  94.1 ± 0.5  5.5 ± 0.4